Calculated reactions and barriers (gas phase, no zero-point energy; relative to the pair in contact; products in contact; machine-learned potential, ±0.5 kcal/mol)

COC[CH2:1][Br:2].[F-:3]>>COC[CH2:1][F:3].[Br-:2]
broken C1-Br2; formed C1-F3
barrier 7 kcal/mol, ΔE -28 kcal/mol

CO[CH2:1][CH2:2][Br:3].[F-:4]>>CO[CH:1]=[CH2:2].[Br-:3].[FH:4]
broken C1-H5, C2-Br3; formed H5-F4
barrier 18 kcal/mol, ΔE -30 kcal/mol

C[O:2][CH2:1]CBr.[F-:3]>>BrC[CH2:1][F:3].C[O-:2]
broken C1-O2; formed C1-F3
barrier 35 kcal/mol, ΔE 20 kcal/mol